Easiest reactions found, calculated (electronic energies, gas phase; products apart; closed-shell steps only)

Start: SCCN(Cl)C#CCl
* ClC1[C]N(Cl)CCS1, ΔE -14.6 ± 0.6 kcal/mol   Ea = 35.4 ± 0.6 kcal/mol
* SCCN=C=C(Cl)Cl, ΔE -38.7 ± 0.6 kcal/mol   Ea = 36.9 ± 2.1 kcal/mol  ([1,3] shift of a group)
* C=CS.ClC=C=NCl, ΔE 1.7 ± 0.6 kcal/mol   Ea = 44.7 ± 0.6 kcal/mol

---

Start: C=C=C(C(C)=S)/C(C)=C\C
* C=CC1(C)C(C)=C1C(C)=S, ΔE 14.8 ± 0.7 kcal/mol   Ea = 49.0 ± 0.7 kcal/mol
* C=CC(/C(C)=C\C)=C1\CS1, ΔE -2.9 ± 0.7 kcal/mol   Ea = 52.4 ± 2.1 kcal/mol
* C=CC1=C(C)SC/C1=C/C, ΔE -26.9 ± 0.7 kcal/mol   Ea = 60.5 ± 2.1 kcal/mol
* C=C1CC=C(C)/C1=C(\C)S, ΔE -25.5 ± 0.7 kcal/mol   Ea = 68.5 ± 0.9 kcal/mol

---

Start: C/N=C1/NC(S)C(C)=C1Cl
* C/N=C1/[NH2+]C([S-])C(C)=C1Cl, ΔE 25.3 ± 0.7 kcal/mol   Ea = 33.2 ± 0.7 kcal/mol  ([1,3] hydrogen shift)
* CNC1=[NH+]C([S-])C(C)=C1Cl, ΔE 5.9 ± 0.7 kcal/mol   Ea = 38.6 ± 0.7 kcal/mol  ([1,5] hydrogen shift)
* C/N=C1/N=CC(C)=C1Cl.S, ΔE 23.4 ± 0.7 kcal/mol   Ea = 46.1 ± 2.1 kcal/mol  (loss of hydrogen sulfide)
* CNC1=NC(S)C(C)=C1Cl, ΔE -7.2 ± 0.7 kcal/mol   Ea = 50.0 ± 0.7 kcal/mol  ([1,3] hydrogen shift)
* C/N=C1/N[C@H]2S[C@@]2(C)[C@@H]1Cl, ΔE -2.6 ± 0.7 kcal/mol   Ea = 57.8 ± 0.7 kcal/mol
* C/C=C(Cl)/C(=N\C)NC=S, ΔE 7.5 ± 0.7 kcal/mol   Ea = 79.6 ± 0.7 kcal/mol
* CNc1[nH]c(S)c(C)c1Cl, ΔE -8.4 ± 0.7 kcal/mol   Ea = 80.1 ± 0.7 kcal/mol  ([1,5] hydrogen shift)

---

Start: C[C@H]1CO[C@@H]([C@H](C)O)O1
* C=CCO[C@H](O)[C@H](C)O, ΔE 12.3 ± 0.4 kcal/mol   Ea = 72.6 ± 0.4 kcal/mol
* CC(C)=O.CC(O)C=O, ΔE 5.4 ± 0.4 kcal/mol   Ea = 82.3 ± 0.4 kcal/mol  (loss of acetone)
* C/C(O)=C\OCC(C)O, ΔE 14.3 ± 0.4 kcal/mol   Ea = 82.7 ± 0.4 kcal/mol